Easiest calculated reactions found for C=CCCN=C=S, by partner (gas phase, no zero-point energy; relative to separate molecules; closed-shell steps only; machine-learned potential, ±3 kJ/mol)

- aniline → C=CCC/N=C(/S)Nc1ccccc1 (barrier 164 kJ/mol, reaction energy -4 kJ/mol)
- silane → CC([SiH3])CCN=C=S (barrier 219 kJ/mol, reaction energy -121 kJ/mol)
- hydrogen fluoride → C=CCC/N=C(\F)S (barrier 161 kJ/mol, reaction energy 24 kJ/mol)
- N,N-dimethylvinylamine → C=CC[C@H](N=C=S)[C@H](C)N(C)C (barrier 210 kJ/mol, reaction energy -83 kJ/mol)
- formonitrile oxide → C=CCC/N=c1\oncs1 (barrier 64 kJ/mol, reaction energy -136 kJ/mol)
- hydrogen cyanide → C=CC/C=N\C(=S)C=N (barrier 190 kJ/mol, reaction energy 25 kJ/mol)
- ethanol → C=CCCNC(=S)OCC (barrier 136 kJ/mol, reaction energy -85 kJ/mol)
- 2-methoxybutadiene → C=CCC/N=C(\[S-])C/C(C=C)=[O+]\C (barrier 104 kJ/mol, reaction energy 96 kJ/mol)
- hydrogen bromide → C=CCC/N=C(/S)Br (barrier 85 kJ/mol, reaction energy 0 kJ/mol)
- phosphaethene → CPC/C=C\CN=C=S (barrier 64 kJ/mol, reaction energy -124 kJ/mol)
- ammonia → CC(N)CCN=C=S (barrier 232 kJ/mol, reaction energy -73 kJ/mol)